Isomers by computed energy, eV (electronic energies, gas phase; best shapes found; ±0.02 eV)

| isomer | energy |
|---|---|
| C=C(C)/C(C)=N/C#N | 0.00 |
| C=C(C)/C(C)=N\C#N | 0.18 |
| CC1=C(C)N(C#N)C1 | 0.84 |
| C=C=C(C)CN=C=N | 1.29 |
| CC1=CN2C=NC12C | 1.84 |

| isomer | energy |
|---|---|
| CC1=C(Cl)NCOC1=S | 0.00 |
| C=N/C(Cl)=C(/C)C(=O)S | 0.49 |
| C[C@@]12C(=S)OCN1[C@@H]2Cl | 0.78 |

| isomer | energy |
|---|---|
| C=CC(N)NS | 0.00 |
| C=CC(S)NN | 0.53 |
| C[C@@H]1[C@H](S)N1N | 0.94 |
| C=CC([S-])[NH2+]N | 1.39 |

| isomer | energy |
|---|---|
| CC1(C)CC(=S)C[SiH2]1 | 0.00 |
| CC1(C)C=C(S)C[SiH2]1 | 0.05 |
| C=C(S)C[SiH2]C(=C)C | 0.78 |